Easiest reactions found, calculated (electronic energies, gas phase; products apart; ±0.8 kcal/mol)

reaction, reaction energy, barrier (kcal/mol)
N/N=C(\F)[C@@H](O)[C@@H]1CCCO1>>NN[C@@]1(F)O[C@H]1[C@@H]1CCCO1  19.1  52.5
N/N=C(\F)[C@@H](O)[C@@H]1CCCO1>>N/N=C(F)/C(O)=C/CCCO  3.7  64.3
N/N=C(\F)[C@@H](O)[C@@H]1CCCO1>>N/N=C(F)/C=C1/CCCO1.O  5.5  79.3